Lowest calculated barriers found (gas phase, no zero-point energy; reactants and products apart; closed-shell steps only; ±2 kJ/mol)

From C[C@H]1CON=C2C[C@@H]21

| product | barrier (kJ/mol) | reaction energy (kJ/mol) |
|---|---|---|
| C/C=C/CC#N.C=O | 108 | -206 |
| [C-]#[N+]OCC(C)C=C | 142 | 30 |
| C=CC.O=NC1=CC1 | 283 | 226 |

* * *

From Br/C=C\C1C=C1.NS[BH2-]C=[NH2+]

| product | barrier (kJ/mol) | reaction energy (kJ/mol) |
|---|---|---|
| [NH2+]=C[BH2-]SNC(CBr)C1C=C1 | 310 | -89 |

* * *

From C/C=C/CCC(C)(C)C(C)=O

| product | barrier (kJ/mol) | reaction energy (kJ/mol) |
|---|---|---|
| C=C(O)C(C)(C)CC/C=C/C | 286 | 50 |
| C[C@H]1C(=O)C(C)(C)CC[C@H]1C | 308 | -88 |

* * *

From OC1(F)C=CNSC1

| product | barrier (kJ/mol) | reaction energy (kJ/mol) |
|---|---|---|
| F.O=C1C=CNSC1 | 143 | 17 |
| F.OC1=CC=NSC1 | 191 | 33 |
| C=S.N=C/C=C(/O)F | 219 | 146 |
| [O-]C1(F)CC=[NH+]SC1 | 236 | 161 |
| FC1=CC=NSC1.O | 247 | 54 |
| N=CCC(O)(F)C=S | 284 | 21 |